Calculated reaction energies (gas phase, electronic energies; reactants and products apart; from a machine-learned potential, ±0.5 kcal/mol)

C/[CH:1]=[CH:2]/C(=O)P.F/[C:4](=N\[CH3:3])SCl>>C[C@H:1]([CH2:2]C(=O)P)[C@@:4](F)(N=[CH2:3])SCl
broken C3-H5; formed C1-C4, C2-H5
ΔE = -19.2 kcal/mol

C/C=C/[C:1](P)=[O:2].F/[C:4](=N\[CH3:3])SCl>>C/C=C/[C@@:1](P)([OH:2])[C@:4](F)(N=[CH2:3])SCl
broken C3-H5; formed C1-C4, O2-H5
ΔE = -3.9 kcal/mol

C/[N:3]=[C:4](\F)SCl.O=C(P)/[CH:2]=C/[CH3:1]>>C[N:3]([C@H:2](C=[CH2:1])C(=O)P)[C@H:4](F)SCl
broken C1-H5; formed C2-N3, H5-C4
ΔE = -5.8 kcal/mol

CC([C:2](=O)[SiH2:1]C)[NH2:3]>>CC([CH:2]=O)[NH:3][SiH2:1]C
broken Si1-C2, N3-H4; formed Si1-N3, C2-H4
ΔE = -15.4 kcal/mol

C[SiH2][C:1](C(C)[NH2:3])=[O:2]>>C[SiH2][C@@:1]1([OH:2])[C@@H](C)[NH:3]1
broken N3-H4; formed C1-N3, O2-H4
ΔE = 17.6 kcal/mol

CC(N)C([SiH2:1]C)=[O:2]>>CC(N)/C(=[SiH:1]/C)[OH:2]
broken Si1-H3; formed O2-H3
ΔE = 25.8 kcal/mol

C[SiH2][C:1](=O)[CH:2](N)[CH3:3]>>C[SiH2][CH:1]=O.N[CH:2]=[CH2:3]
broken C1-C2, C3-H4; formed C1-H4
ΔE = 29.1 kcal/mol

C[SiH2]C(=[O:1])[CH:2](C)N>>C[SiH2]/C([OH:1])=[C:2](\C)N
broken C2-H3; formed O1-H3
ΔE = -0.1 kcal/mol